Computed reactions, easiest found (gas phase, no zero-point energy; relative to separate molecules; products apart, ions in contact)

reaction, barrier, reaction energy (kcal/mol)
CCC(C)N=N.CP1CSNS1 >> CCC(C)N=[N-].CP(S)C[S+]=N  47.6 ± 2.2  +22.6 ± 2.2
CCC(C)N=N.CP1CSNS1 >> CCC(C)/N=N/CP(C)SNS  56.1 ± 2.2  -0.3 ± 0.9
C#CN(C=C)N=C=O >> C#C/N=C/COC#N  27.2 ± 0.6  -8.2 ± 0.6
C#CN(C=C)N=C=O >> C=CN=C=COC#N  27.7 ± 0.6  -11.6 ± 0.6
C#CN(C=C)N=C=O >> [O-]C1=N[N+]2=CCC=C12  35.8 ± 0.6  -19.5 ± 0.6
C#CN(C=C)N=C=O >> C#CN=C=C.N#CO  55.4 ± 0.6  +12.9 ± 0.6
C#CN(C=C)N=C=O >> C=CN1C=C1OC#N  56.9 ± 2.1  +38.0 ± 0.6
C/N=C/C(N)O.C=NC(=O)O >> C/N=C/C(N)OCN=C(O)O  17.5 ± 0.8  -7.2 ± 0.8
C/N=C/C(N)O.C=NC(=O)O >> C=N[C@@H]([C@@H](N)O)N(C)C(=O)O  29.2 ± 0.8  -26.6 ± 0.8
C/N=C/C(N)O.C=NC(=O)O >> C=NC(O)(O)N(C)/C=C(/N)O  43.3 ± 0.8  -0.8 ± 0.8
C/N=C/C(N)O.C=NC(=O)O >> C/N=C(/O)O/C(=N\C)C(N)O  43.7 ± 0.8  -5.2 ± 0.8
CC(S)SCCl.CN1OC1(C)O >> CC(=[SH+])SCCl.CNC(C)([O-])O  40.6 ± 2.2  +18.9 ± 2.2
CCCCl.[CH2-][S+](C)C >> CCCC[S+](C)C.[Cl-]  48.3 ± 0.7  -41.2 ± 0.6
CC(S)O/C=C\O >> CC=S.O=CCO  38.6 ± 0.5  +9.8 ± 0.5
CC(S)O/C=C\O >> CC=S.O/C=C\O  43.1 ± 0.5  +16.8 ± 0.5
CC(S)O/C=C\O >> CC=[SH+].[O-]/C=C\O  51.2 ± 0.5  +48.9 ± 2.1
CC(S)O/C=C\O >> C=CS.O=CCO  53.8 ± 0.5  +12.5 ± 0.5
CC(S)O/C=C\O >> C=CO/C=C\O.S  61.9 ± 0.5  +22.3 ± 0.5
NCC1(CN)BN1 >> NBC1(CN)CN1  34.2 ± 0.6  -25.6 ± 0.5
NCC1(CN)BN1 >> NC[BH-]1[NH+]=C1CN  48.9 ± 0.5  +10.7 ± 0.5
NCC1(CN)BN1 >> [BH+]N[C-](CN)CN  51.0 ± 2.1  +49.1 ± 2.1
NCC1(CN)BN1 >> BN=C(CN)CN  72.2 ± 0.5  -17.5 ± 0.5
C=C(F)C(C)(N)S >> C=C(F)C(C)([NH3+])[S-]  31.2 ± 0.5  +20.0 ± 0.5
C=C(F)C(C)(N)S >> C=C(F)C(C)=N.S  42.1 ± 0.5  +12.3 ± 0.5
C=C(F)C(C)(N)S >> C[C@@]1(N)S[C@@]1(C)F  54.5 ± 0.5  -7.2 ± 0.5
C=C(F)C(C)(N)S >> C=CF.CC(N)=S  73.2 ± 0.5  +7.6 ± 0.5
C=C(F)C(C)(N)S >> C=C(F)C(=C)S.N  75.8 ± 0.5  +15.6 ± 0.5
C=C(F)C(C)(N)S >> C#CC(C)(N)S.F  79.2 ± 0.5  +29.4 ± 0.5